Easiest reactions found, calculated (gas phase, no zero-point energy; products apart, ions in contact; closed-shell steps only; from a machine-learned potential)

From CNC(=N)C1(C)CNCN1
1. C=NC(C)(CN)C(=N)NC; activation energy 239 ± 3 kJ/mol, reaction energy 43 ± 3 kJ/mol
2. C=NCC(C)(N)C(=N)NC; activation energy 283 ± 3 kJ/mol, reaction energy 33 ± 3 kJ/mol
3. C.CNC(=N)C1=NCNC1; activation energy 414 ± 3 kJ/mol, reaction energy 36 ± 3 kJ/mol
4. CC1CNCN1.CN=C=N; activation energy 414 ± 3 kJ/mol, reaction energy 116 ± 3 kJ/mol
5. CNC/N=C(\C)C(=N)NC; activation energy 427 ± 3 kJ/mol, reaction energy 44 ± 3 kJ/mol
6. C=NCNC(C)C(=N)NC; activation energy 444 ± 3 kJ/mol, reaction energy 69 ± 3 kJ/mol

---

From CC(O)C(=O)OC=O
1. CC=O.O=CO.[C-]#[O+]; activation energy 142 ± 1 kJ/mol, reaction energy 64 ± 1 kJ/mol
2. C[C@@H]1O[C@H](O)OC1=O; activation energy 160 ± 2 kJ/mol, reaction energy -27 ± 1 kJ/mol
3. CC(OC=O)C(=O)O; activation energy 186 ± 1 kJ/mol, reaction energy -56 ± 1 kJ/mol
4. C[C@@H]1O[C@@]1(O)OC=O; activation energy 239 ± 1 kJ/mol, reaction energy 82 ± 1 kJ/mol

---

From C=N/C(N)=C(/CN=O)ON
1. NC/N=C(/N)C(=O)CN=O; activation energy 86 ± 3 kJ/mol, reaction energy -222 ± 3 kJ/mol

---

From CO[C@@H]1S[C@@]1(O)S
1. COC(S)C(O)=S; activation energy 75 ± 2 kJ/mol, reaction energy -49 ± 2 kJ/mol
2. COC(S)C(=O)S; activation energy 84 ± 2 kJ/mol, reaction energy -55 ± 2 kJ/mol
3. COC1SC1=S.O; activation energy 173 ± 2 kJ/mol, reaction energy 46 ± 2 kJ/mol
4. COC1SC1=O.S; activation energy 222 ± 2 kJ/mol, reaction energy 50 ± 2 kJ/mol

---

From C/C(=N\OCN)C(C)S
1. C/C(=N\O)C(C)S.C=N; activation energy 229 ± 3 kJ/mol, reaction energy 83 ± 3 kJ/mol
2. C=N.C[C@@H](S)[C@@H](C)N=O; activation energy 251 ± 3 kJ/mol, reaction energy 164 ± 3 kJ/mol
3. C=N.C[C@H](N=O)[C@@H](C)S; activation energy 253 ± 3 kJ/mol, reaction energy 165 ± 3 kJ/mol
4. C/C(S)=C(/C)NOCN; activation energy 286 ± 3 kJ/mol, reaction energy 59 ± 3 kJ/mol
5. C[C@@H](S)[C@@]1(C)NCON1; activation energy 289 ± 3 kJ/mol, reaction energy 10 ± 3 kJ/mol

---

From OC#COC=S
1. O=CSC#CO; activation energy 144 ± 2 kJ/mol, reaction energy -99 ± 2 kJ/mol

---

From C=C(C)C(=O)C(O)CC
1. CCC1OC(C)(C)C1=O; activation energy 288 ± 2 kJ/mol, reaction energy 29 ± 2 kJ/mol
2. C/C=C\O.CC(C)=C=O; activation energy 296 ± 2 kJ/mol, reaction energy 131 ± 2 kJ/mol
3. C=C(C)C=O.CCC=O; activation energy 394 ± 2 kJ/mol, reaction energy 77 ± 2 kJ/mol
4. C=C(C)C(=O)C=O.CC; activation energy 404 ± 2 kJ/mol, reaction energy 88 ± 2 kJ/mol

---

From CO/N=C1\N[C@@H]1[C@H](F)N(C)O
1. CN(O)C(F)/C=[NH+]/C#N.C[O-]; activation energy 212 ± 9 kJ/mol, reaction energy 93 ± 9 kJ/mol
2. CON[C@@]12N[C@@H]1[C@H](F)N(C)O2; activation energy 225 ± 3 kJ/mol, reaction energy -42 ± 3 kJ/mol
3. CON=C=NCC(F)N(C)O; activation energy 233 ± 3 kJ/mol, reaction energy -47 ± 3 kJ/mol

---

From C=C(N)SCCC=N
1. C=CC=N.CC(N)=S; activation energy 157 ± 2 kJ/mol, reaction energy 17 ± 2 kJ/mol
2. N=C1CNCCCS1; activation energy 203 ± 2 kJ/mol, reaction energy -37 ± 2 kJ/mol
3. CC(=N)SCCC=N; activation energy 258 ± 2 kJ/mol, reaction energy -33 ± 2 kJ/mol
4. [CH-]=C([NH3+])SCCC=N; activation energy 311 ± 2 kJ/mol, reaction energy 286 ± 2 kJ/mol
5. C#CN.N=CCCS; activation energy 338 ± 2 kJ/mol, reaction energy 182 ± 2 kJ/mol
6. NC1CN=CCCS1; activation energy 405 ± 2 kJ/mol, reaction energy -22 ± 2 kJ/mol

---

From CCCSCC(=O)CC
1. C=C(O)CC.CCC=S; activation energy 203 ± 3 kJ/mol, reaction energy 135 ± 3 kJ/mol
2. CCCS/C=C(/O)CC; activation energy 291 ± 3 kJ/mol, reaction energy 42 ± 3 kJ/mol
3. C/C=C(/O)CSCCC; activation energy 297 ± 3 kJ/mol, reaction energy 44 ± 3 kJ/mol
4. C=CC.CCC(=O)CS; activation energy 331 ± 3 kJ/mol, reaction energy 102 ± 3 kJ/mol
5. CC=C=O.CCCSC; activation energy 384 ± 3 kJ/mol, reaction energy 129 ± 3 kJ/mol

---

From CC1(C)CCC1ON
1. CC(C)(N)CCC=O; activation energy 224 ± 9 kJ/mol, reaction energy -210 ± 2 kJ/mol
2. CC(C)(C=O)CCN; activation energy 239 ± 9 kJ/mol, reaction energy -199 ± 2 kJ/mol
3. CC1(C)C=CC1.NO; activation energy 301 ± 3 kJ/mol, reaction energy 99 ± 2 kJ/mol

---

From CS(=O)(=O)CC(=N)[O-]
1. C=S(=O)([O-])CC(N)=O; activation energy 59 ± 2 kJ/mol, reaction energy 42 ± 2 kJ/mol
2. C=S(C)(=O)[O-].N=C=O; activation energy 161 ± 2 kJ/mol, reaction energy 159 ± 2 kJ/mol
3. CS(=O)([O-])=CC(N)=O; activation energy 171 ± 2 kJ/mol, reaction energy -18 ± 2 kJ/mol
4. CNC(=O)CS(=O)[O-]; activation energy 266 ± 3 kJ/mol, reaction energy -62 ± 2 kJ/mol
5. C=S(=O)(O)CC(=N)[O-]; activation energy 287 ± 2 kJ/mol, reaction energy 199 ± 2 kJ/mol